Calculated reaction energies (gas phase, no zero-point energy; relative to separate molecules; products apart, ions in contact; closed-shell steps only; ±0.6 kcal/mol)

product, reaction energy (kcal/mol)

# C=C1ON(C)CC1CN
C=NCC(CN)C(C)=O	-36.4
C=N.CC1=CCN(C)O1	21.8
C=C1CN(C)OC1=C.N	14.2

# C=C=C(CNC)C(Cl)C=C
CNCC#CCC/C=C\Cl	-1.5
C#C[C@]1(CNC)[C@H](C)[C@@H]1Cl	7.1
C=C1/C(=C/NC)[C@@H](Cl)[C@@H]1C	-20.0

# CC(C)(F)C(C)(O)S
CC(=S)C(C)(C)F.O	11.3
CC(=O)C(C)(C)F.S	8.2
C=C(O)C(C)(C)F.S	19.9
C=C(C)C(C)(O)S.F	17.5
C=C(S)C(C)(C)F.O	15.9
CC(C)F.CC(O)=S	8.9
C.CC(C)(F)C(O)=S	8.2

# C=C(C)C(=C)C(O)(O)OC
C=C(C)C(=C)C(=O)O.CO	-0.5
C=C(C)C(=C)C(=O)OC.O	-4.8
COC(O)(O)C1=C(C)CC1	6.0
C=C(C)C(C)=C(O)O.C=O	15.0
C=C(C)C(C)(O)C(=O)OC	-18.7
C=CC(=C)C.COC(=O)O	-8.4

# C#CCCCl.C1=CN=CCC1
ClCCC1=C[C@@H]2CC[C@H]1C=N2	-53.1
ClCC/C=C/C1C=CCC=N1	-35.5
C=C(CCCl)N1C=CCC=C1	-37.6
C#C[C@@H](CCl)[C@H]1C=NCCC1	-20.8

# C/C=C1/[C@@H](C)COC[C@@H]1F
C=CC1=CCOCC1C.F	10.1
C/C=C1\C=COCC1C.F	3.7
C=CCOCC(F)/C=C/C	24.0
C/C=C(/C(C)C)C(F)C=O	3.9
C/C=C(\[C@H](C)F)[C@@H](C)C=O	-0.7

# OC1=C(F)C(F)C1
C=C(O)/C(F)=C/F	-3.8
OC1(F)CC=C1F	-3.5
F.O=C1CC=C1F	1.6
F.OC1=C(F)C=C1	54.5
CC(F)C(F)=C=O	-0.2

# C=CC(O)PS
C/C=C/O.P=S	17.5
C[C@@H]1[C@H](O)P1S	-3.7
C=C/C=P/S.O	6.0
C[C@@H]1O[C@H]1PS	8.4

# O[C@@H]1CC[C@H]2SC=CC2=N1
N=C1C=CSC1CCC=O	8.8
C1=Nc2ccsc2CC1.O	0.5
C=C.O/C=N\c1ccsc1	25.1
O[C@@H]1CC[C@H]2/C(=C\C=S)N12	43.4
OC1CC=CC(CC=S)=N1	20.2

# C=C(C)CC(=O)/N=C(/C)Br
C=C(C)CC(C)(Br)N=C=O	-6.8
Br.C=C=NC(=O)CC(=C)C	33.5
C=C1CC(=O)N(C(C)Br)C1	-15.7

# C=CC(C)=O.[CH2-][S+](C)C
C/C([O-])=C/CC[S+](C)C	-25.9
C=CC(=C)[O-].C[S+](C)C	-2.9
C=C=C(C)[O-].C[S+](C)C	9.7

# CCC[C@@](C)(F)P[C@H](C)Br
CC=[PH](Br)C(C)(F)CCC	10.6
Br.C/C=P/C(C)(F)CCC	16.8
CCC/C(C)=P/C(C)Br.F	9.1
CC/C=C(\C)PC(C)Br.F	9.8
C=C(CCC)PC(C)Br.F	11.3